Calculated relative energies of isomers, eV (electronic energies, gas phase; best shapes found; ±0.03 eV)

CC(C)(S)CC1NCCO1 < CC(C)(S)C/C=N/CCO < CC(C)(S)/C=C\NCCO
0.00, 0.23, 0.35

NC/C(=C\O)CC(O)=S < NC/C(=C/C(=O)S)CO < NC/C(=C/C(O)=S)CO < NCC1=CC(O)(S)OC1 < NC[C@@H](CO)[C@H]1SC1=O < NCC(=C=C(O)S)CO
0.00, 0.06, 0.14, 0.23, 0.44, 1.48

CN(C=N)CNCBr < CNCN(C=N)CBr < CN1CN(CBr)C1N
0.00, 0.01, 0.48

CCCOCN(C)S < CCCON(C)CS < CCCO[NH+](C)C[S-]
0.00, 0.96, 1.89